Calculated reaction path (gas phase, no zero-point energy; ±0.6 kcal/mol)

C[C@@H](C#CON)[C@@H](N)Cl → CC(C#CON)C=N.Cl (loss of hydrogen chloride)

18
reactant, positions in Å
C -1.963 -0.484 0.551
C -0.808 -0.326 -0.437
C 0.078 0.776 -0.054
C 0.817 1.676 0.251
O 1.607 2.632 0.666
N 2.067 3.424 -0.474
C 0.015 -1.610 -0.594
N 0.457 -2.136 0.636
Cl -1.016 -2.808 -1.565
H -1.587 -0.624 1.563
H -2.572 0.416 0.548
H -2.589 -1.330 0.273
H -1.220 -0.101 -1.422
H 1.772 4.361 -0.214
H 3.074 3.404 -0.348
H 0.863 -1.432 -1.246
H 1.063 -2.932 0.510
H -0.310 -2.401 1.236

18
transition state, 25.6 kcal/mol above the reactant
C -1.897 -0.433 0.802
C -0.810 -0.239 -0.250
C 0.041 0.925 0.022
C 0.791 1.830 0.279
O 1.578 2.808 0.627
N 2.021 3.532 -0.565
C 0.098 -1.413 -0.413
N 0.160 -2.376 0.434
Cl -0.099 -3.483 -2.231
H -1.469 -0.524 1.801
H -2.551 0.435 0.809
H -2.496 -1.314 0.575
H -1.273 -0.110 -1.232
H 1.740 4.484 -0.348
H 3.031 3.506 -0.459
H 0.772 -1.460 -1.254
H 0.608 -3.224 0.084
H -0.493 -2.441 1.199

18
product, +10.0 kcal/mol relative to the reactant
C -1.926 -0.251 0.978
C -0.948 -0.089 -0.181
C -0.005 1.010 0.047
C 0.802 1.881 0.246
O 1.668 2.819 0.528
N 1.958 3.595 -0.678
C -0.166 -1.346 -0.492
N -0.268 -2.475 0.078
Cl 1.589 -4.550 -1.217
H -1.397 -0.489 1.900
H -2.468 0.678 1.133
H -2.651 -1.037 0.770
H -1.513 0.150 -1.088
H 1.735 4.540 -0.378
H 2.972 3.544 -0.717
H 0.565 -1.255 -1.294
H 0.765 -3.742 -0.576
H -0.962 -2.477 0.822

Changing bonds at start, saddle and product (Å; atoms numbered as listed): C7-Cl9 1.86, 2.76, 3.72; N8-H17 1.01, 1.02, 1.76; Cl9-H17 2.94, 2.44, 1.32


CCN=C=C(F)C(=N)O → CCN=C=C(F)C(N)=O ([1,3] hydrogen shift)

16
reactant, positions in Å
C 2.490 0.531 1.045
C 1.347 -0.329 1.549
N 0.765 -1.060 0.417
C -0.368 -0.869 0.022
C -1.566 -0.714 -0.512
F -2.596 -1.483 -0.093
C -1.890 0.251 -1.554
N -3.012 0.415 -2.117
O -0.823 1.006 -1.891
H 2.962 1.045 1.880
H 3.236 -0.083 0.544
H 2.125 1.275 0.339
H 0.588 0.275 2.047
H 1.713 -1.080 2.245
H -3.698 -0.234 -1.748
H -1.132 1.593 -2.592

16
transition state, 34.6 kcal/mol above the reactant
C 2.518 0.493 1.094
C 1.386 -0.372 1.617
N 0.786 -1.097 0.492
C -0.327 -0.888 0.067
C -1.509 -0.706 -0.504
F -2.577 -1.442 -0.122
C -1.725 0.276 -1.533
N -2.821 0.550 -2.185
O -0.799 1.064 -1.962
H 2.997 1.011 1.923
H 3.261 -0.119 0.586
H 2.138 1.231 0.392
H 0.633 0.229 2.128
H 1.764 -1.126 2.304
H -3.699 0.069 -2.067
H -1.888 1.365 -2.650

16
product, -11.8 kcal/mol relative to the reactant
C 2.492 0.412 1.176
C 1.354 -0.457 1.679
N 0.773 -1.165 0.531
C -0.296 -0.861 0.046
C -1.416 -0.564 -0.591
F -2.572 -1.210 -0.284
C -1.463 0.475 -1.632
N -2.677 0.626 -2.214
O -0.481 1.135 -1.920
H 2.960 0.931 2.010
H 3.242 -0.197 0.676
H 2.118 1.148 0.467
H 0.594 0.143 2.182
H 1.721 -1.216 2.366
H -3.448 0.035 -1.970
H -2.766 1.309 -2.942

Changing bonds at start, saddle and product (Å; atoms numbered as listed): O9-H16 0.96, 1.32, 2.51; N8-H16 2.27, 1.32, 1.00